Isomers by computed energy, kcal/mol (gas phase, electronic energies; best shapes found; machine-learned potential, ±0.7 kcal/mol)

isomer,energy
CC(=O)OC1NC(=O)CO1,0.0
CC(=O)N(C=O)C(=O)CO,8.4
CC(=O)O/C=N/C(=O)CO,21.0
CC(=O)O/C=N/C1(O)CO1,45.4